Calculated relative energies of isomers, kcal/mol (electronic energies, gas phase; best shapes found; ±0.6 kcal/mol)

| isomer | energy |
|---|---|
| C=C1[C@@H](C)C=NC[C@H]1C | 0.0 |
| C=N[C@@H]1C/C(=C\C)[C@H]1C | 24.6 |
| C#CC(C)C/N=C\CC | 35.6 |